[R]C=CO with silane: computed barriers against R (electronic energies, gas phase; reactants and products apart; lowest routes found; from a machine-learned potential, ±0.5 kcal/mol)

R = oxiranyl: O/C=C/C1CO1.[SiH4] → [H][H].[SiH3]O/C=C/C1CO1

| R | barrier relative to R = H (kcal/mol) | reaction energy (kcal/mol) |
|---|---|---|
| aminomethyl | -0.6 | -15.5 |
| dihydroxyboryl | 1.0 | -12.6 |
| methylthio | 0.0 | -14.7 |
| allyl | -1.6 | -14.7 |
| tert-butyl | -1.9 | -14.9 |
| oxiranyl | 1.2 | -14.2 |
| hydroxymethyl | 1.7 | -15.5 |
| trifluoromethyl | 0.9 | -15.0 |
| H | 0.0 | -15.4 |
| methoxy | -3.0 | -16.0 |
| 2-oxopropyl | 0.4 | -14.6 |
(R = H: 41.8 kcal/mol)